Computed reactant, transition state and product (gas phase, electronic energies; machine-learned potential, ±3 kJ/mol)

C[C@@]1(NO)C[C@H]2C[C@@H]1CN2 → C[C@@]1(NO)[CH-][C@H]2C[C@@H]1C[NH2+]2 (hydrogen shift)

24
reactant, positions in Å
C 1.699 1.348 0.201
C 0.382 0.682 -0.182
N -0.501 1.623 -0.882
O 0.220 2.160 -2.010
C 0.590 -0.605 -1.027
C -0.018 -1.703 -0.149
C 0.351 -1.221 1.258
C -0.356 0.128 1.062
C -1.756 -0.358 0.662
N -1.484 -1.538 -0.206
H 2.206 1.707 -0.692
H 2.362 0.653 0.714
H 1.519 2.198 0.863
H -0.611 2.436 -0.281
H -0.365 1.949 -2.740
H 1.651 -0.782 -1.205
H 0.077 -0.542 -1.982
H 0.272 -2.713 -0.424
H -0.103 -1.821 2.047
H 1.422 -1.138 1.434
H -0.352 0.812 1.910
H -2.318 -0.643 1.554
H -2.319 0.394 0.117
H -1.919 -2.355 0.202

24
transition state, 269 kJ/mol above the reactant
C 1.767 1.350 0.270
C 0.436 0.731 -0.144
N -0.420 1.731 -0.822
O 0.153 1.984 -2.123
C 0.576 -0.511 -1.056
C 0.100 -1.638 -0.149
C 0.317 -1.195 1.291
C -0.347 0.170 1.073
C -1.734 -0.284 0.616
N -1.399 -1.356 -0.376
H 2.269 1.729 -0.618
H 2.423 0.622 0.745
H 1.619 2.182 0.965
H -0.278 2.634 -0.374
H 0.072 1.096 -2.508
H 1.576 -0.632 -1.470
H -0.994 -0.831 -1.357
H 0.346 -2.655 -0.438
H -0.190 -1.796 2.049
H 1.375 -1.131 1.530
H -0.383 0.837 1.933
H -2.289 -0.717 1.447
H -2.310 0.493 0.127
H -2.040 -2.144 -0.364

24
product, 245 kJ/mol relative to the reactant
C 1.780 1.407 0.334
C 0.482 0.753 -0.127
N -0.390 1.749 -0.814
O 0.129 1.921 -2.152
C 0.673 -0.459 -1.050
C 0.123 -1.586 -0.258
C 0.293 -1.238 1.222
C -0.324 0.154 1.063
C -1.723 -0.235 0.589
N -1.438 -1.355 -0.389
H 2.325 1.759 -0.540
H 2.418 0.701 0.868
H 1.590 2.261 0.989
H -0.203 2.665 -0.415
H 0.222 0.969 -2.384
H 1.698 -0.629 -1.372
H -1.513 -1.015 -1.351
H 0.353 -2.596 -0.587
H -0.251 -1.866 1.936
H 1.347 -1.221 1.484
H -0.354 0.781 1.953
H -2.321 -0.645 1.400
H -2.243 0.564 0.074
H -2.026 -2.168 -0.228

Bond lengths, start to saddle to product (Å; atoms in order): C5–H17 1.09, 1.63, 2.28; N10–H17 2.57, 1.18, 1.02